Hydrogen shift, calculated (electronic energies, gas phase; closed-shell steps only; machine-learned potential, ±0.02 eV)

(barrier, reaction energy; eV)
- Cc1nnc[nH]c1=O → Cc1nncnc1O: 1.81, 0.08
- CC1=N/C(=C\CN)N=C1 → Cc1cnc(/C=C/N)[nH]1: 1.85, -0.74
- OC1=C2CC2=CNC1 → OC1=C2CC2C=[NH+][CH-]1: 2.15, 0.31
- CC(=S)C1CNCS1 → C/C([S-])=C1/C[NH2+]CS1: 2.60, 1.36
- Cc1cn(C)[nH]c1=O → CC1C=[N+](C)N=C1[O-]: 2.63, 0.66
- CN1OC(=O)CC1=O → C[NH+]1OC(=O)C=C1[O-]: 2.84, 0.74
- N=C1CNCC=N1 → N=C1C=[NH+]CC[N-]1: 2.91, 1.31
- CC(C)N1CSCC1C → CC(C)[NH+]1CS[CH-]C1C: 3.18, 2.95
- CCC1C=NOC(=S)N1C → CCC1=[N+](C)C([S-])ON=C1: 3.36, 1.40
- CN1CCN(C)C1=O → CN1[CH-]C[NH+](C)C1=O: 3.51, 3.19
- O=C1CN=C(O)CN1 → [O-]C1=CN=C(O)C[NH2+]1: 3.53, 1.84
- CC1(C)OCC1Cl → CC1(C)[OH+]C[C-]1Cl: 3.81, 3.58